[1,3] hydrogen shift, calculated reaction energy (electronic energies, gas phase; closed-shell steps only; ±0.6 kcal/mol)

(reaction energy; kcal/mol)
[BH3-]OC1=C/C(=[O+]/C)C(=O)O1 → BOC1C=C(OC)C(=O)O1: -31
C=C=C1C(F)=CNC1(S)N=O → C=C=C1C(F)=C[NH2+]C1([S-])N=O: 16
C/C=C/COC(=O)C=N → C/C=C/COC(O)=C=N: 46
C=C1NCN/C(=C/N)O1 → C=C1NCN=C(CN)O1: -13
CC(O)/N=N/CS → C/C(O)=N\NCS: -9
O[SiH2]S → [O-][SiH2][SH2+]: 50
CSC(C)(C)C(S)C=O → CSC(C)(C)/C(S)=C\O: 7
CC(=O)NC1C=COC1 → C/C(O)=N\C1C=COC1: 14
O=C1CO[C@@H](Cl)[C@H]2CC[C@@H]12 → OC1=CO[C@@H](Cl)[C@H]2CC[C@@H]12: 8
O=C(Br)C1CP1 → O/C(Br)=C1/CP1: 29